Lowest calculated barriers found (gas phase, no zero-point energy; reactants and products apart; closed-shell steps only)

Reactions of C#CC(C)(C)C(=C)C#CCl

| product | barrier (kcal/mol) | reaction energy (kcal/mol) |
|---|---|---|
| C#CC(=C)C.C=C=C=CCl | 63.3 ± 0.7 | 27.0 ± 0.7 |
| C#CC#CCl.C=C=C(C)C | 67.9 ± 0.7 | 34.7 ± 0.7 |
| C#C[C@@]1(C)C[C@]1(C)C#CCl | 78.3 ± 2.1 | 5.2 ± 0.7 |

* * *

Reactions of C[C@@H](CN)P(N)[C@H]1NN1C

| product | barrier (kcal/mol) | reaction energy (kcal/mol) |
|---|---|---|
| CC(CN)P(N)N(C)C=N | 39.8 ± 2.1 | -45.6 ± 0.7 |

* * *

Reactions of C/C=C1/CN1N.C=CBC(C)=O

| product | barrier (kcal/mol) | reaction energy (kcal/mol) |
|---|---|---|
| C=CC1(CCBC(C)=O)CN1N | 19.7 ± 0.8 | -29.5 ± 0.8 |

* * *

Reactions of C=C=C1OC=C(O)C(O)O1

| product | barrier (kcal/mol) | reaction energy (kcal/mol) |
|---|---|---|
| C=CC(=O)O/C=C(/O)C=O | 29.4 ± 0.4 | -44.1 ± 0.4 |
| C=C=C=O.O=C/C(O)=C/O | 31.4 ± 0.4 | 2.2 ± 0.4 |
| C=C1C(=O)OC1/C(O)=C/O | 36.2 ± 0.4 | -35.6 ± 0.4 |
| C=C=C(O)O/C=C(/O)C=O | 51.5 ± 0.4 | 6.5 ± 0.4 |
| C=C[C@@]12O[C@H](O)C(=O)[C@@H]1O2 | 67.6 ± 0.5 | -23.8 ± 0.4 |
| C=C=C1OC[C@@]2(O)O[C@H]2O1 | 68.0 ± 0.4 | 10.0 ± 0.4 |

* * *

Reactions of C/C(C#COCN)=C\O

| product | barrier (kcal/mol) | reaction energy (kcal/mol) |
|---|---|---|
| CC(C#COCN)C=O | 66.0 ± 0.6 | -4.7 ± 0.6 |

* * *

Reactions of CN1CC(=O)C(C)(S)C1

| product | barrier (kcal/mol) | reaction energy (kcal/mol) |
|---|---|---|
| CN1C[C@@]2(C)S[C@@]2(O)C1 | 36.3 ± 0.6 | 12.0 ± 0.7 |
| C/C(S)=C\N(C)CC=O | 68.6 ± 0.6 | 23.3 ± 0.7 |
| C=NCC(C)(S)C(=C)O | 70.2 ± 0.6 | 17.6 ± 0.7 |
| CC(=S)C(=O)CN(C)C | 75.3 ± 0.6 | 18.6 ± 0.6 |
| CC(=S)CN(C)C[C]O | 75.9 ± 0.6 | 69.1 ± 0.6 |
| C=C(S)CN(C)CC=O | 80.4 ± 0.6 | 25.1 ± 0.6 |
| CN1C=C(O)C(C)(S)C1 | 83.0 ± 0.6 | 10.4 ± 0.6 |

* * *

Reactions of CB(O)CCC(C)=O

| product | barrier (kcal/mol) | reaction energy (kcal/mol) |
|---|---|---|
| CB(O)OC1(C)CC1 | 39.3 ± 0.6 | -6.1 ± 0.6 |
| C.O=C1CCB(O)C1 | 64.4 ± 0.6 | 10.4 ± 0.6 |
| C=C(O)CCB(C)O | 69.8 ± 0.6 | 12.8 ± 0.6 |
| CB(O)C/C=C(\C)O | 71.6 ± 0.6 | 13.3 ± 0.6 |
| C=CB(C)O.CC=O | 84.0 ± 0.6 | 31.2 ± 0.6 |
| C.CB(O)CC=C=O | 90.5 ± 0.6 | 27.9 ± 0.6 |

* * *

Reactions of CNNC(C)=S.CP(Cl)NS

| product | barrier (kcal/mol) | reaction energy (kcal/mol) |
|---|---|---|
| CNNC(C)(S)SNP(C)Cl | 31.2 ± 0.8 | -2.8 ± 0.8 |
| CNNC(C)(S)N(S)P(C)Cl | 42.6 ± 0.8 | 3.9 ± 0.8 |